Calculated reactions, lowest barriers found (electronic energies, gas phase; products apart; machine-learned potential, ±0.7 kcal/mol)

product, barrier, reaction energy (kcal/mol)

Reactions of C[Si](C)(C(Cl)=C=O)C(O)F
C[C@H](O)[Si@@](C)(F)C(Cl)=C=O	33.0	-39.3
C[Si]1(C)[C@H](O)[C@@]1(Cl)C(=O)F	41.5	3.5
C[Si]1(C)C(Cl)=C(O)OC1F	42.7	-8.5
C[Si](C)(C=O)C(Cl)=C=O.F	45.1	12.7
C[Si]1(C)[C@H](F)OC(=O)[C@H]1Cl	46.7	-21.0
C[Si](C)(OC#CCl)C(O)F	55.8	14.8
C[Si@]1([C@H](O)F)CC(=O)[C@H]1Cl	76.8	2.1